CC(=O)Cl with 22 partners: lowest calculated barriers found (gas phase, no zero-point energy; relative to separate molecules; products apart, ions in contact; closed-shell steps only)

- diazomethane → CC1(Cl)N=NCO1 (barrier 93 ± 2 kJ/mol, reaction energy -69 ± 2 kJ/mol)
- trimethylphosphine → CC(=O)[P+](C)(C)C.[Cl-] (barrier 24 ± 2 kJ/mol, reaction energy -27 ± 2 kJ/mol)
- ammonia → CC(N)=O.Cl (barrier 52 ± 1 kJ/mol, reaction energy -37 ± 1 kJ/mol)
- 2-methoxybutadiene → COC1=CCOC(C)(Cl)C1 (barrier 109 ± 3 kJ/mol, reaction energy -80 ± 3 kJ/mol)
- hydrogen sulfide → CC(=O)S.Cl (barrier 121 ± 1 kJ/mol, reaction energy -9 ± 1 kJ/mol)
- phenol → CC(=O)Oc1ccccc1.Cl (barrier 83 ± 3 kJ/mol, reaction energy -25 ± 3 kJ/mol)
- methyl azide → CN1N=NOC1(C)Cl (barrier 94 ± 2 kJ/mol, reaction energy 24 ± 3 kJ/mol)
- methyl hydroperoxide → COOC(C)=O.Cl (barrier 87 ± 2 kJ/mol, reaction energy -41 ± 2 kJ/mol)
- hydrogen chloride → CC(O)(Cl)Cl (barrier 147 ± 2 kJ/mol, reaction energy 1 ± 1 kJ/mol)
- dimethylamine → CC(=O)N(C)C.Cl (barrier 2 ± 2 kJ/mol, reaction energy -58 ± 2 kJ/mol)
- formic acid → CC(O)(Cl)OC=O (barrier 74 ± 2 kJ/mol, reaction energy -10 ± 2 kJ/mol)
- performic acid → CC(O)(Cl)OOC=O (barrier 173 ± 2 kJ/mol, reaction energy -19 ± 2 kJ/mol)
- methanol → COC(C)=O.Cl (barrier 65 ± 2 kJ/mol, reaction energy -55 ± 2 kJ/mol)
- formaldehyde oxide → CC1(Cl)OCOO1 (barrier -16 ± 2 kJ/mol, reaction energy -192 ± 2 kJ/mol)
- pyrrole → CC(=O)[C@@H]1C=C[C@H](Cl)N1 (barrier 109 ± 3 kJ/mol, reaction energy 22 ± 3 kJ/mol)
- 1-methoxybutadiene → CO[C@@H]1C=CC[C@@](C)(Cl)O1 (barrier 96 ± 3 kJ/mol, reaction energy -83 ± 3 kJ/mol)
- phosphaethene → CC(=O)CPCl (barrier 105 ± 2 kJ/mol, reaction energy -158 ± 2 kJ/mol)
- methanethiol → CSC(C)=O.Cl (barrier 101 ± 2 kJ/mol, reaction energy -31 ± 2 kJ/mol)
- hydrogen bromide → CC(=O)Br.Cl (barrier 96 ± 2 kJ/mol, reaction energy -5 ± 2 kJ/mol)
- cyclopentadiene → C[C@@]1(Cl)O[C@@H]2C=C[C@H]1C2 (barrier 104 ± 3 kJ/mol, reaction energy -7 ± 3 kJ/mol)
- nitric acid → CC(=O)O[N+](=O)[O-].Cl (barrier 95 ± 2 kJ/mol, reaction energy -2 ± 2 kJ/mol)
- pyridine → C[C@@]1(Cl)O[C@@H]2C=C[C@H]1C=N2 (barrier 177 ± 3 kJ/mol, reaction energy 94 ± 3 kJ/mol)